Computed reactions, easiest found (gas phase, electronic energies; reactants and products apart; closed-shell steps only; machine-learned potential)

{
  "reactant": "C=COC(C)(O)BC",
  "reactions_kcal_mol": [
    {
      "product": "CBC(C)=O.CC=O",
      "barrier": 35,
      "reaction_energy": 2,
      "error": 1,
      "type": "loss of acetaldehyde"
    },
    {
      "product": "C=CO.CBC(C)=O",
      "barrier": 49,
      "reaction_energy": 12,
      "error": 1
    }
  ]
}

{
  "reactant": "O=C(Cl)C1OC/C(=C/Cl)S1",
  "reactions_kcal_mol": [
    {
      "product": "S=C1COC=C(Cl)OC1Cl",
      "barrier": 52,
      "reaction_energy": 30,
      "error": 1,
      "type": "[3,3] sigmatropic shift"
    },
    {
      "product": "Cl.O=C=C1OC/C(=C/Cl)S1",
      "barrier": 56,
      "reaction_energy": 40,
      "error": 1,
      "type": "loss of hydrogen chloride"
    },
    {
      "product": "O=C=COCC(=S)C(Cl)Cl",
      "barrier": 64,
      "reaction_energy": 43,
      "error": 1
    },
    {
      "product": "C=C(CCl)SC(=O)C(=O)Cl",
      "barrier": 77,
      "reaction_energy": -2,
      "error": 1
    },
    {
      "product": "O/C(Cl)=C1/OC/C(=C/Cl)S1",
      "barrier": 78,
      "reaction_energy": 18,
      "error": 1,
      "type": "[1,3] hydrogen shift"
    }
  ]
}

{
  "reactant": "C=CC(ON)OCC",
  "reactions_kcal_mol": [
    {
      "product": "C/C=C/ON.CC=O",
      "barrier": 47,
      "reaction_energy": 8,
      "error": 1,
      "type": "loss of acetaldehyde"
    },
    {
      "product": "C/C=C\\OCC.N=O",
      "barrier": 49,
      "reaction_energy": 27,
      "error": 2
    },
    {
      "product": "C=CC(=O)OCC.N",
      "barrier": 72,
      "reaction_energy": -53,
      "error": 1,
      "type": "loss of ammonia"
    },
    {
      "product": "C=C=COCC.NO",
      "barrier": 77,
      "reaction_energy": 33,
      "error": 1
    }
  ]
}

{
  "reactant": "CNC1CS1.N=C=CC(=O)Cl",
  "reactions_kcal_mol": [
    {
      "product": "CN([C@@H]1CS1)[C@@](O)(Cl)C=C=N",
      "barrier": 36,
      "reaction_energy": 1,
      "error": 1,
      "type": "addition"
    }
  ]
}

{
  "reactant": "C=C1CC1([SiH3])NO",
  "reactions_kcal_mol": [
    {
      "product": "C=C(C)/C([SiH3])=N/O",
      "barrier": 35,
      "reaction_energy": -36,
      "error": 2
    },
    {
      "product": "C=C1CC1=N.O[SiH3]",
      "barrier": 37,
      "reaction_energy": -36,
      "error": 1
    },
    {
      "product": "C=CC/C([SiH3])=N/O",
      "barrier": 48,
      "reaction_energy": -31,
      "error": 1
    },
    {
      "product": "C=C=C.O[SiH3].[C-]#[NH+]",
      "barrier": 53,
      "reaction_energy": -27,
      "error": 1
    },
    {
      "product": "C=C1CC1[SiH3].N=O",
      "barrier": 100,
      "reaction_energy": 27,
      "error": 1
    }
  ]
}

{
  "reactant": "CC(CN)C/N=C\\F",
  "reactions_kcal_mol": [
    {
      "product": "F.[C-]#[N+]CC(C)CN",
      "barrier": 47,
      "reaction_energy": 14,
      "error": 1,
      "type": "loss of hydrogen fluoride"
    },
    {
      "product": "C[C@H]1CN[C@@H](F)NC1",
      "barrier": 51,
      "reaction_energy": -14,
      "error": 1
    },
    {
      "product": "F.NCC1CC=NC1",
      "barrier": 73,
      "reaction_energy": 0,
      "error": 1,
      "type": "loss of hydrogen fluoride"
    },
    {
      "product": "C=N.CCC/N=C\\F",
      "barrier": 106,
      "reaction_energy": 23,
      "error": 1
    }
  ]
}

{
  "reactant": "CN=C=COCF",
  "reactions_kcal_mol": [
    {
      "product": "C/N=C\\[CH-]/[O+]=C/F",
      "barrier": 45,
      "reaction_energy": 35,
      "error": 2,
      "type": "[1,4] hydrogen shift"
    },
    {
      "product": "C#CNC.O=CF",
      "barrier": 53,
      "reaction_energy": 1,
      "error": 1
    },
    {
      "product": "C#CN=C.OCF",
      "barrier": 75,
      "reaction_energy": 20,
      "error": 1
    },
    {
      "product": "C=O.CN=C=CF",
      "barrier": 82,
      "reaction_energy": 17,
      "error": 1,
      "type": "loss of formaldehyde"
    }
  ]
}

{
  "reactant": "CC1=C(N)NC(=N)N(C)C1",
  "reactions_kcal_mol": [
    {
      "product": "CC1=C([NH3+])[N-]C(=N)N(C)C1",
      "barrier": 52,
      "reaction_energy": 42,
      "error": 1,
      "type": "[1,3] hydrogen shift"
    },
    {
      "product": "CC1CN(C)C(=N)NC1=N",
      "barrier": 59,
      "reaction_energy": -9,
      "error": 1,
      "type": "[1,3] hydrogen shift"
    },
    {
      "product": "CC1=C([NH-])[NH2+]C(=N)N(C)C1",
      "barrier": 62,
      "reaction_energy": 50,
      "error": 1,
      "type": "[1,3] hydrogen shift"
    },
    {
      "product": "CNC/C(C)=C(/N)NC#N",
      "barrier": 64,
      "reaction_energy": 19,
      "error": 1
    },
    {
      "product": "CC1=C(N)[N-]C(=N)[NH+](C)C1",
      "barrier": 68,
      "reaction_energy": 24,
      "error": 1,
      "type": "hydrogen shift"
    },
    {
      "product": "CC(CN(C)C#N)=C(N)N",
      "barrier": 73,
      "reaction_energy": 16,
      "error": 1
    },
    {
      "product": "CC1CN(C)C(=N)N=C1N",
      "barrier": 79,
      "reaction_energy": -10,
      "error": 1,
      "type": "[1,3] hydrogen shift"
    }
  ]
}

{
  "reactant": "CC1(C(=O)C#CCl)CCN1O",
  "reactions_kcal_mol": [
    {
      "product": "C/C(CCN=O)=C(/O)C#CCl",
      "barrier": 32,
      "reaction_energy": 6,
      "error": 1
    },
    {
      "product": "CC1=NCC1.O=C=C=C(O)Cl",
      "barrier": 46,
      "reaction_energy": -26,
      "error": 1
    },
    {
      "product": "C[C@@]12CCN1O[C@]2(O)C#CCl",
      "barrier": 52,
      "reaction_energy": 15,
      "error": 1
    }
  ]
}

{
  "reactant": "C=CC(=O)[C@@H]1CCO[C@H](O)C1",
  "reactions_kcal_mol": [
    {
      "product": "C=CC(=O)C(CC=O)CCO",
      "barrier": 49,
      "reaction_energy": 10,
      "error": 1
    },
    {
      "product": "C[C@@H]1C(=O)[C@@]12CCO[C@H](O)C2",
      "barrier": 71,
      "reaction_energy": 22,
      "error": 2
    },
    {
      "product": "C[C@H]1C(=O)[C@@]12CCO[C@H](O)C2",
      "barrier": 72,
      "reaction_energy": 22,
      "error": 2
    },
    {
      "product": "C=CC(=O)C(/C=C/O)CCO",
      "barrier": 77,
      "reaction_energy": 16,
      "error": 1
    },
    {
      "product": "C=CC(=O)C(C=C)CC(O)O",
      "barrier": 82,
      "reaction_energy": 12,
      "error": 1
    },
    {
      "product": "C=CC(=O)C(C)CCOC=O",
      "barrier": 84,
      "reaction_energy": -4,
      "error": 1
    }
  ]
}

{
  "reactant": "C=NC(C)(C)C1CN1C",
  "reactions_kcal_mol": [
    {
      "product": "C=NC(C)(C)C1[CH-][NH+]1C",
      "barrier": 67,
      "reaction_energy": 50,
      "error": 1,
      "type": "[1,2] hydrogen shift"
    },
    {
      "product": "C=NC(C)C(C)(C)N=C",
      "barrier": 69,
      "reaction_energy": -15,
      "error": 2
    },
    {
      "product": "C#N.CC(C)C1CN1C",
      "barrier": 72,
      "reaction_energy": 2,
      "error": 2,
      "type": "loss of hydrogen cyanide"
    },
    {
      "product": "CN1C=C1.CN=C(C)C",
      "barrier": 82,
      "reaction_energy": 63,
      "error": 1
    }
  ]
}

{
  "reactant": "C/C=N/C(S)N(C)O",
  "reactions_kcal_mol": [
    {
      "product": "C/C=N/C([S-])[NH+](C)O",
      "barrier": 25,
      "reaction_energy": 7,
      "error": 1,
      "type": "[1,3] hydrogen shift"
    },
    {
      "product": "C/C=[NH+]/C([S-])N(C)O",
      "barrier": 33,
      "reaction_energy": 11,
      "error": 1,
      "type": "[1,3] hydrogen shift"
    },
    {
      "product": "CC/N=C/S.CN=O",
      "barrier": 56,
      "reaction_energy": 24,
      "error": 1
    },
    {
      "product": "C/C=N/C(S)=N\\C.O",
      "barrier": 63,
      "reaction_energy": -29,
      "error": 1,
      "type": "loss of water"
    },
    {
      "product": "C=NC(S)/N=C/C.O",
      "barrier": 64,
      "reaction_energy": -19,
      "error": 1,
      "type": "loss of water"
    }
  ]
}